Calculated barriers (electronic energies, gas phase; from a machine-learned potential, ±2 kJ/mol)

Reactions of CC(=O)/C(=C\O)P(C)O
- C/C(O)=C(/C=O)P(C)O: barrier 18 kJ/mol
- C.CC(=O)/C(=C\O)P=O: barrier 308 kJ/mol

Reactions of C/C=C1/CC1NNS
- C/C=C1/CC1[NH2+]N[S-]: barrier 136 kJ/mol
- C/C=C1/CC1N=N.S: barrier 139 kJ/mol
- C/C=C\C/C=N/NS: barrier 265 kJ/mol